Calculated reactions and barriers (gas phase, no zero-point energy; products apart; machine-learned potential, ±3 kJ/mol)

C[C:1]1([O:2]C#[N:3])C(Br)=CCN1[SH:4]>>C(=[O:2])=[NH:3].C[C:1]1=[N+]([S-:4])CC=C1Br
broken C1–O2, S4–H5; formed N3–H5
barrier 13 kJ/mol, reaction energy -55 kJ/mol

C[C:1]1([O:2]C#[N:3])C(Br)=[CH:4]CN1S>>C[C:1]1=C(Br)[CH:4]([N:3]=C=[O:2])CN1S
broken C1–O2; formed N3–C4
barrier 27 kJ/mol, reaction energy -88 kJ/mol